Lowest calculated barriers found (gas phase, electronic energies; products apart; from a machine-learned potential, ±3 kJ/mol)

reactant: C=CN(C)OC(C)SC
product: C/C=N\C.CSC(C)=O
reaction energy: -161 kJ/mol
barrier: 145 kJ/mol